Computed reactant, transition state and product (gas phase, no zero-point energy; ±0.8 kcal/mol)

CCN([SiH2]C(N)=O)/C(C)=N/C → CCN([SiH2]C(=N)O)/C(C)=N/C ([1,3] hydrogen shift)

Reactant (Å):
C 2.7 -0.2 -0.2
C 1.8 -0.7 1.0
N 0.4 -0.2 0.8
Si -0.1 1.3 1.5
C -0.3 2.8 0.3
N -0.7 2.6 -0.9
O 0.0 3.9 0.7
C -0.5 -0.9 0.0
C -0.2 -2.3 -0.4
N -1.6 -0.2 -0.3
C -2.6 -0.8 -1.0
H 2.7 0.9 -0.2
H 3.7 -0.6 -0.0
H 2.3 -0.6 -1.1
H 2.1 -0.3 1.9
H 1.8 -1.8 1.0
H -1.4 1.1 2.2
H 1.0 1.7 2.4
H -0.9 3.4 -1.5
H -1.2 1.7 -1.2
H 0.7 -2.4 -1.0
H -1.0 -2.7 -1.0
H -0.1 -2.9 0.5
H -3.0 -1.7 -0.5
H -3.5 -0.1 -1.1
H -2.4 -1.1 -2.0

Transition state (Å), 45 kcal/mol above it:
C 2.7 -0.2 -0.1
C 1.8 -0.7 1.0
N 0.4 -0.3 0.8
Si -0.2 1.3 1.4
C -0.4 2.6 0.1
N -0.8 2.6 -1.1
O -0.0 3.8 0.3
C -0.5 -0.9 0.0
C -0.2 -2.3 -0.4
N -1.6 -0.3 -0.2
C -2.7 -0.9 -0.9
H 2.7 0.9 -0.2
H 3.7 -0.6 -0.0
H 2.3 -0.6 -1.1
H 2.1 -0.3 1.9
H 1.8 -1.8 1.1
H -1.4 1.2 2.2
H 0.9 1.7 2.3
H -0.5 3.8 -0.9
H -1.2 1.7 -1.5
H 0.7 -2.4 -0.9
H -1.0 -2.7 -1.0
H -0.1 -3.0 0.5
H -3.1 -1.8 -0.4
H -3.5 -0.2 -1.0
H -2.4 -1.2 -1.9

Product (Å), at 11 kcal/mol:
C 2.6 -0.2 -0.2
C 1.8 -0.7 0.9
N 0.4 -0.3 0.8
Si -0.2 1.3 1.3
C -0.4 2.6 0.0
N -0.9 2.6 -1.2
O 0.1 3.8 0.4
C -0.5 -1.0 0.0
C -0.2 -2.4 -0.3
N -1.6 -0.3 -0.3
C -2.7 -1.0 -1.0
H 2.6 0.8 -0.3
H 3.7 -0.6 -0.1
H 2.3 -0.6 -1.2
H 2.1 -0.2 1.9
H 1.8 -1.8 1.1
H -1.5 1.2 2.1
H 0.9 1.8 2.2
H -0.1 4.5 -0.3
H -1.2 1.6 -1.3
H 0.7 -2.4 -0.9
H -1.0 -2.8 -0.9
H -0.1 -3.0 0.6
H -3.1 -1.9 -0.4
H -3.5 -0.3 -1.0
H -2.4 -1.3 -2.0

Changing bonds at start, saddle and product (Å; atoms numbered as listed): N6-H19 1.01, 1.32, 2.24; O7-H19 2.51, 1.33, 0.97